Calculated relative energies of isomers, kcal/mol (electronic energies, gas phase; best shapes found; machine-learned potential)

C=C(CCS)C(=S)NS  0.0
C=C1CCSC1(S)NS  0.2 ± 0.6
C/C(CCS)=C(/S)N=S  15.6 ± 2.1